[3,3] sigmatropic shift, calculated barrier (electronic energies, gas phase; closed-shell steps only; machine-learned potential)

barrier in kJ/mol
C#CCC(C)([SiH3])/C=C/C>>C=C=CC(C)/C=C(/C)[SiH3]  154 ± 3
C=CC(F)(CC)OC#N>>CC/C(F)=C/CN=C=O  85 ± 3
C=CC([Se]C)c1ccncc1>>C[Se]/C=C\CC1C=C=CC=N1  429 ± 3
C=CC(Oc1ccccc1)[Se]C>>C[Se]/C=C/CC1C=CC=CC1=O  146 ± 4
O=C1CC(=S)C(=O)C1=S>>O=C=C1CC(=C=S)OS1  209 ± 9
C/N=C(\Cl)C1CN=C(C)O1>>C=NC1(C)OC=C(Cl)N1C  249 ± 3